Computed reactions and their energies (gas phase, electronic energies; relative to separate molecules; products in contact; from a machine-learned potential, ±0.03 eV)

**OCC(O)Br.SC1C=COC1**
1. O=CCO.SC1CC=[O+]C1.[Br-]; energy change 0.56 eV
2. OC[C@H](Br)O[C@@H]1COC[C@@H]1S; energy change -0.47 eV
3. OC[C@H](Br)O[C@H]1COC[C@@H]1S; energy change -0.47 eV